Calculated start, saddle point and product (electronic energies, gas phase; machine-learned potential, ±0.7 kcal/mol)

CC1=C([C]O)C1SC(C)C → CC(=C=C=O)CSC(C)C

22
reactant, positions in Å
C -2.806 -0.026 -2.430
C -1.381 -0.030 -2.051
C -0.214 0.563 -2.086
C 0.668 1.615 -2.522
O 1.138 2.281 -1.486
C -0.453 -0.447 -0.976
S -0.726 0.107 0.718
C 0.696 -0.678 1.544
C 2.024 -0.136 1.040
C 0.531 -0.456 3.039
H -2.983 0.655 -3.259
H -3.123 -1.028 -2.716
H -3.413 0.280 -1.578
H 0.786 1.953 -0.635
H 0.057 -1.406 -1.028
H 0.625 -1.746 1.326
H 2.135 -0.267 -0.035
H 2.110 0.926 1.270
H 2.849 -0.657 1.530
H -0.409 -0.870 3.400
H 0.548 0.609 3.270
H 1.351 -0.933 3.575

22
transition state, 28.7 kcal/mol above the reactant
C -2.760 -0.351 -2.220
C -1.383 0.145 -2.084
C -0.378 0.873 -2.363
C 0.799 1.696 -2.747
O 1.727 1.340 -1.981
C -0.196 -0.225 -1.096
S -0.721 0.157 0.584
C 0.698 -0.424 1.568
C 1.980 0.343 1.297
C 0.267 -0.292 3.022
H -3.278 0.186 -3.010
H -2.745 -1.414 -2.450
H -3.288 -0.217 -1.278
H 0.962 0.390 -1.278
H 0.066 -1.269 -1.269
H 0.835 -1.480 1.329
H 2.328 0.229 0.273
H 1.831 1.407 1.484
H 2.764 -0.021 1.963
H -0.646 -0.850 3.223
H 0.093 0.755 3.271
H 1.055 -0.668 3.673

22
product, -64.0 kcal/mol relative to the reactant
C -2.311 -0.013 -2.311
C -0.856 0.248 -2.081
C -0.185 1.176 -2.773
C 1.002 1.706 -2.858
O 1.971 2.314 -3.094
C -0.208 -0.575 -1.003
S -0.828 -0.011 0.615
C 0.526 -0.561 1.699
C 1.789 0.261 1.503
C 0.011 -0.446 3.127
H -2.710 0.637 -3.082
H -2.460 -1.055 -2.599
H -2.866 0.138 -1.383
H 0.870 -0.442 -1.034
H -0.456 -1.630 -1.129
H 0.717 -1.611 1.467
H 2.164 0.208 0.483
H 1.594 1.306 1.737
H 2.576 -0.103 2.165
H -0.881 -1.049 3.278
H -0.228 0.592 3.360
H 0.780 -0.780 3.825

Bond lengths, start to saddle to product (Å; atoms in order): C3-C6 1.52, 1.69, 2.49; O5-H14 0.98, 1.41, 3.61; C6-H14 2.72, 1.32, 1.09